Easiest reactions found, calculated (gas phase, no zero-point energy; products in contact; from a machine-learned potential)

From C[C@H]1OP[C@@H](N)[C@@]1(C)Cl
- C[C@H]1OP[C@]1(C)C=[NH2+].[Cl-]: barrier 48 ± 1 kcal/mol, ΔE = +23 ± 1 kcal/mol  (loss of chloride)
- C[C@H]1O[P-][C@@H]([NH3+])[C@@]1(C)Cl: barrier 49 ± 1 kcal/mol, ΔE = +40 ± 1 kcal/mol  ([1,3] hydrogen shift)
- C=C[C@](C)(Cl)[C@H](N)PO: barrier 69 ± 1 kcal/mol, ΔE = +10 ± 1 kcal/mol
- C[C@@H](O)[C@](C)(Cl)C(N)=P: barrier 76 ± 1 kcal/mol, ΔE = +18 ± 1 kcal/mol
- C[C@@H](OP)[C@](C)(Cl)C=N: barrier 99 ± 2 kcal/mol, ΔE = +18 ± 1 kcal/mol